Loss of hydrogen cyanide, calculated (electronic energies, gas phase; products apart; closed-shell steps only; machine-learned potential)

(reaction energy, barrier; kcal/mol)
C[C@@H]1[C@H](Br)[C@H](C)[C@H]1C=N>>C#N.C[C@@H]1C[C@H](C)[C@@H]1Br  11 ± 1  105 ± 2
C=NCC#CCC1CN1>>C#N.C=C=CCC1CN1  1 ± 1  44 ± 1
C=CO/N=C/[SiH3]>>C#N.C=CO[SiH3]  -47 ± 1  38 ± 1
C=NOC(=O)CNC>>C#N.CNCC(=O)O  -33 ± 1  37 ± 1
C=NO/C(CC)=C(\C)Cl>>C#N.CCC(=O)C(C)Cl  -38 ± 1  21 ± 1